Loss of hydrogen cyanide: 6 computed examples (electronic energies, gas phase; closed-shell steps only)

(barrier; kcal/mol)
C=NOC#CCO>>C#N.O=C=CCO  9.7 ± 0.5
[C-]#[N+]C/C=C(\C)N>>C#N.C=CC(=C)N  35.4 ± 0.5
N#CSC1=CC1>>C#N.S=C1C=C1  61.9 ± 0.5
C=NC(=O)C(C)(C)NN>>C#N.CC(C)(C=O)NN  77.8 ± 0.6
C=C(Cl)C(C=N)CC>>C#N.CC/C=C(/C)Cl  41.7 ± 0.6
C=C(Cl)C(C=N)CC>>C#N.C=C(Cl)CCC  100.0 ± 2.1